[R]C1=CCC1 with aniline (addition): calculated barriers against R (electronic energies, gas phase; relative to separate molecules; lowest routes found; from a machine-learned potential, ±4 kJ/mol)

R = bromo: BrC1=CCC1.Nc1ccccc1 → N=C1C=CC=C[C@H]1[C@H]1CC[C@@H]1Br

| R | barrier (kJ/mol) | reaction energy (kJ/mol) |
|---|---|---|
| H | 160 | -9 |
| silyl | 168 | 1 |
| bromo | 179 | -13 |
| fluoro | 183 | -8 |
| chloro | 185 | -10 |